Easiest reactions found, calculated (gas phase, electronic energies; products apart)

CNC1(O)NCC=C1N

| product | barrier (kcal/mol) | reaction energy (kcal/mol) |
|---|---|---|
| C/N=C1\NCC=C1N.O | 31.0 ± 0.6 | 0.4 ± 0.6 |
| CNC1=NCC=C1N.O | 35.6 ± 0.6 | 0.4 ± 0.6 |
| CN.NC1=CCN=C1O | 50.6 ± 0.6 | 7.0 ± 0.6 |
| CN[C@]12NCC[C@@]1(N)O2 | 51.3 ± 0.7 | 11.7 ± 0.6 |
| CNC(=O)NC/C=C/N | 59.4 ± 0.7 | -12.7 ± 0.6 |
| CN.Nc1cc[nH]c1O | 60.8 ± 0.6 | 8.7 ± 0.6 |
| C/N=C(O)\C(N)=C/CN | 74.4 ± 2.1 | 8.8 ± 0.6 |